Loss of ketene: 6 computed examples (gas phase, no zero-point energy; products apart; closed-shell steps only; from a machine-learned potential)

barrier, reaction energy in kcal/mol
C=C(O)C(O)(CSSC)N=S>>C=C=O.CSSC/C(O)=N\S  34.0 ± 2.1  -6.7 ± 2.1
C#CO/C(=C/C)CC>>C=C=O.CC=C=CC  44.6 ± 0.3  -3.9 ± 0.4
CC(=O)O/C=C/[C@@H]1C[C@H]1C=O>>C=C=O.O=CC[C@@H]1C[C@H]1C=O  67.0 ± 0.5  +30.0 ± 0.4
CC(=O)NC(C)(C)C>>C=C=O.CC(C)(C)N  74.9 ± 0.6  +40.9 ± 0.6
CC(=O)C[C@@H]1C[C@H]1/C=C/N(C)C>>C=C=O.C[C@@H]1C[C@H]1/C=C/N(C)C  90.6 ± 0.8  +28.6 ± 0.8
C=C(O)C(C)(F)CSCC>>C=C=O.CCSCC(C)F  98.1 ± 0.7  +17.9 ± 0.7